Calculated reactions, lowest barriers found (gas phase, electronic energies; reactants and products apart)

reaction, barrier, reaction energy (kJ/mol)
Br.Cc1ccco1 >> CC1(Br)C=CCO1  73 ± 2  -13 ± 2
Br.Cc1ccco1 >> C[C@@H]1C=C[C@@H](Br)O1  96 ± 2  -10 ± 2
Br.Cc1ccco1 >> CC1(Br)CC=CO1  108 ± 2  -16 ± 2
Br.Cc1ccco1 >> C[C@@H]1OC=C[C@H]1Br  118 ± 2  -11 ± 2
Br.Cc1ccco1 >> CC1=CCC(Br)O1  124 ± 2  -22 ± 2
COC(=O)c1ccco1.[SiH4] >> COC(=O)C1([SiH3])C=CCO1  163 ± 3  -17 ± 3
COC(=O)c1ccco1.[SiH4] >> COC(=O)[C@@H]1C=C[C@@H]([SiH3])O1  168 ± 3  -14 ± 3
COC(=O)c1ccco1.[SiH4] >> COC(O[SiH3])c1ccco1  171 ± 3  -89 ± 3
COC(=O)c1ccco1.[SiH4] >> CO/C(O[SiH3])=C1/CC=CO1  191 ± 3  -16 ± 3
COC(=O)c1ccco1.[SiH4] >> CO/C(O)=C1\OC=CC1[SiH3]  232 ± 3  +79 ± 3
COC(=O)c1ccco1.[SiH4] >> COC(=O)C1([SiH3])CC=CO1  278 ± 3  -29 ± 3
COC(=O)c1ccco1.[SiH4] >> CO/C(O[SiH3])=C1\CC=CO1  283 ± 3  -14 ± 3
COC(=O)c1ccco1.[SiH4] >> COC(=O)C1=CC([SiH3])CO1  286 ± 3  -36 ± 3
COC(=O)c1ccco1.[SiH4] >> COC(O)([SiH3])c1ccco1  292 ± 9  +17 ± 3
COC(=O)c1ccco1.[SiH4] >> CO.O=C([SiH3])c1ccco1  311 ± 3  +52 ± 3
CC#Cc1ccco1.Cl >> CC#CC1(Cl)C=CCO1  124 ± 3  +25 ± 3
CC#Cc1ccco1.Cl >> CC#C[C@@H]1C=C[C@@H](Cl)O1  143 ± 3  +18 ± 3
CC#Cc1ccco1.Cl >> CC=C=C1OC=CC1Cl  145 ± 3  +20 ± 3
CC#Cc1ccco1.Cl >> C/C=C(/Cl)c1ccco1  149 ± 3  -114 ± 3
CC#Cc1ccco1.Cl >> CC#CC1(Cl)CC=CO1  155 ± 3  +18 ± 3
CC#Cc1ccco1.Cl >> CC(Cl)=C=C1CC=CO1  156 ± 3  +16 ± 3
CC#Cc1ccco1.Cl >> CC#C[C@@H]1OC=C[C@H]1Cl  166 ± 3  +16 ± 3
CC#Cc1ccco1.Cl >> C/C(Cl)=C\c1ccco1  168 ± 3  -127 ± 3